Lowest calculated barriers found (gas phase, electronic energies; relative to the pair in contact; products in contact; closed-shell steps only; ±0.6 kcal/mol)

Reactant: C=[O+]C.O=C(O)Cc1ccco1
Product: C=O.C[o+]1cccc1CC(=O)O
Reaction energy: 19 kcal/mol
Barrier: 55 kcal/mol

Reactant: C=[O+]C.O=C(O)Cc1ccco1
Product: [OH+]=C1CC2(C=CCO2)COCO1
Reaction energy: -10 kcal/mol
Barrier: 65 kcal/mol

Reactant: COC(=O)CC(=O)O.[Cl-]
Product: CO/C([O-])=C/C(=O)O.Cl
Reaction energy: 27 kcal/mol
Barrier: 55 kcal/mol

Reactant: COC(=O)CC(=O)O.[Cl-]
Product: C=C([O-])O.COC(=O)Cl
Reaction energy: 53 kcal/mol
Barrier: 61 kcal/mol

Reactant: COC(=O)CC(=O)O.[Cl-]
Product: COC([O-])(CCl)C(=O)O
Reaction energy: 52 kcal/mol
Barrier: 70 kcal/mol

Reactant: COC(=O)CC(=O)O.[Cl-]
Product: COC(=O)CCl.O=[C-]O
Reaction energy: 68 kcal/mol
Barrier: 70 kcal/mol

Reactant: COC(=O)CC(=O)O.[Cl-]
Product: CCl.O=C([O-])CC(=O)O
Reaction energy: 13 kcal/mol
Barrier: 73 kcal/mol

Reactant: C=CCC(=O)O.[Br-]
Product: CC(Br)CC(=O)[O-]
Reaction energy: 16 kcal/mol
Barrier: 38 kcal/mol

Reactant: C=CCC(=O)O.[Br-]
Product: C=CC=C(O)O.[Br-]
Reaction energy: 21 kcal/mol
Barrier: 46 kcal/mol

Reactant: C=CCC(=O)O.[Br-]
Product: C=CCBr.O=[C-]O
Reaction energy: 79 kcal/mol
Barrier: 84 kcal/mol

Reactant: C=[O+]C.O=C(O)CCC(=O)O
Product: C=O.COC(=[OH+])CCC(=O)O
Reaction energy: -10 kcal/mol
Barrier: 14 kcal/mol

Reactant: COC(=O)CC(=O)O.[Br-]
Product: CBr.O=C([O-])CC(=O)O
Reaction energy: 10 kcal/mol
Barrier: 22 kcal/mol

Reactant: CC(=O)[O-].O=C(O)CB(O)O
Product: CC(=O)O.O=C(O)C=[B-](O)O
Reaction energy: 11 kcal/mol
Barrier: 12 kcal/mol

Reactant: CC(=O)[O-].O=C(O)CB(O)O
Product: C=C=O.CC(=O)O.O.O=B[O-]
Reaction energy: 29 kcal/mol
Barrier: 52 kcal/mol

Reactant: O=C(O)CCC(=O)O.[Cl-]
Product: Cl.O=C(O)C/C=C(\[O-])O
Reaction energy: 31 kcal/mol
Barrier: 31 kcal/mol

Reactant: O=C(O)CCC(=O)O.[Cl-]
Product: CC(=O)O.O=C([O-])CCl
Reaction energy: 29 kcal/mol
Barrier: 68 kcal/mol

Reactant: O=C(O)CCC(=O)O.[Cl-]
Product: O=C(O)CCCl.O=[C-]O
Reaction energy: 67 kcal/mol
Barrier: 76 kcal/mol

Reactant: CC(C)(C)CC(=O)O.[Br-]
Product: CC(C)(C)C.O=C=O.[Br-]
Reaction energy: 4 kcal/mol
Barrier: 64 kcal/mol

Reactant: CC(C)(C)CC(=O)O.[Br-]
Product: CC(C)(C)CBr.O=[C-]O
Reaction energy: 78 kcal/mol
Barrier: 89 kcal/mol

Reactant: CC(C)(C)CC(=O)O.[Br-]
Product: CC(C)(C)C([O-])(O)CBr
Reaction energy: 63 kcal/mol
Barrier: 107 kcal/mol

Reactant: C#CCC(=O)O.O=[N+]=O
Product: O=CC(CC(=O)O)=[N+]=O
Reaction energy: -50 kcal/mol
Barrier: 32 kcal/mol

Reactant: C#CCC(=O)O.O=[N+]=O
Product: O=NOC=C=CC(O)=[OH+]
Reaction energy: -33 kcal/mol
Barrier: 42 kcal/mol

Reactant: C=[N+]([O-])[O-].N#CCc1ccccn1
Product: C[N+](=O)[O-].N#C[CH-]c1ccccn1
Reaction energy: -1 kcal/mol
Barrier: 16 kcal/mol

Reactant: C=[N+]([O-])[O-].N#CCc1ccccn1
Product: N#CCC1=[N+]=CC(CN([O-])[O-])C=C1
Reaction energy: 19 kcal/mol
Barrier: 23 kcal/mol

Reactant: C=[N+]([O-])[O-].N#CCc1ccccn1
Product: [CH2-]C#N.[CH2-][N+](=O)Oc1ccccn1
Reaction energy: 42 kcal/mol
Barrier: 55 kcal/mol

Reactant: Nc1ccc(CC(=O)O)cc1.[N-]=[N+]=[N-]
Product: Nc1ccc(CC(=O)[O-])cc1.[N-]=[N+]=N
Reaction energy: 0 kcal/mol
Barrier: 1 kcal/mol

Reactant: C#Cc1ccc(N)cc1.C=[N+]([O-])[O-]
Product: C#CC1=CC(CN([O-])[O-])C(=[NH2+])C=C1
Reaction energy: 33 kcal/mol
Barrier: 34 kcal/mol